[R]C1C=N1: calculated barriers for 35 substituents R (gas phase, no zero-point energy; lowest routes found; from a machine-learned potential)

R = methoxymethyl: COCC1C=N1 → COCCC#N

barrier, kJ/mol
CP(C)C1C=N1 → CP(C)CC#N: 153 ± 9
CN(C)C1C=N1 → CN(C)CC#N: 133 ± 2
CC(C)C1C=N1 → CC(C)CC#N: 181 ± 9
CC(C)(C)C1C=N1 → CC(C)(C)CC#N: 181 ± 9
FC(F)(F)C1C=N1 → N#CCC(F)(F)F: 198 ± 9
COCC1C=N1 → COCCC#N: 183 ± 9
Clc1ccc(C2C=N2)cc1 → N#CCc1ccc(Cl)cc1: 154 ± 9
CSC1C=N1 → CSCC#N: 148 ± 2
N#CCC1C=N1 → N#CCCC#N: 194 ± 9
OB(O)C1C=N1 → N#CCB(O)O: 165 ± 9
COc1ccc(C2C=N2)cc1 → COc1ccc(CC#N)cc1: 149 ± 9
OCC1C=N1 → N#CCCO: 196 ± 8
ClC1C=N1 → N#CCCl: 195 ± 1
C1=NC1c1cccs1 → N#CCc1cccs1: 148 ± 9
C1=NC1C1CCC1 → N#CCC1CCC1: 176 ± 9
Fc1ccc(C2C=N2)cc1 → N#CCc1ccc(F)cc1: 154 ± 9
C=C(C)C1C=N1 → C=C(C)CC#N: 153 ± 9
C1=NC1c1ccncc1 → N#CCc1ccncc1: 159 ± 9
OCCC1C=N1 → N#CCCCO: 183 ± 9
CCC1C=N1 → CCCC#N: 184 ± 9
CC(=O)C1C=N1 → CC(=O)CC#N: 171 ± 9
Cc1ccc(C2C=N2)cc1 → Cc1ccc(CC#N)cc1: 151 ± 9
BrC1C=N1 → N#CCBr: 191 ± 1
FC(F)C1C=N1 → N#CCC(F)F: 198 ± 9
O=C(O)CC1C=N1 → N#CCCC(=O)O: 183 ± 9
C=CCC1C=N1 → C=CCCC#N: 183 ± 9
C=CC1C=N1 → C=CCC#N: 148 ± 8
O=C(O)C1C=N1 → N#CCC(=O)O: 179 ± 9
C[Si](C)(C)C1C=N1 → C[Si](C)(C)CC#N: 156 ± 9
NC(=O)C1C=N1 → N#CCC(N)=O: 179 ± 9
N#CC1C=N1 → N#CCC#N: 174 ± 9
C#CC1C=N1 → C#CCC#N: 161 ± 8
NCC1C=N1 → N#CCCN: 190 ± 8
C1=NC1 → CC#N: 181 ± 8
COC(=O)C1C=N1 → COC(=O)CC#N: 179 ± 9